Isomers by computed energy, kJ/mol (gas phase, electronic energies; best shapes found)

CCC1CCCC1=O  0
C=C1OCCC1CC  78 ± 1
C=CC(CC)CC=O  102 ± 1
CCC1C[CH-][O+]=C1C  278 ± 1

---

O=C(S)Cc1ccc(C(F)(F)F)cc1  0
OC(=S)Cc1ccc(C(F)(F)F)cc1  8 ± 4
O=C1CC2=CC=C(C(F)(F)F)CC2S1  49 ± 4